Calculated reactions, lowest barriers found (gas phase, no zero-point energy; products apart; closed-shell steps only)

{"reactant": "C=C1CC[C@@](O)([C@@H](C)F)CS1", "reactions_kcal_mol": [{"product": "C[C@@H](F)[C@@]12CC[C@@](C)(O1)SC2", "barrier": 65, "reaction_energy": -8, "error": 1}, {"product": "C=C(CCC(=O)C(C)F)[SH+][CH2-]", "barrier": 79, "reaction_energy": 72, "error": 1}, {"product": "C=C(CCC(=O)C(C)F)SC", "barrier": 88, "reaction_energy": 10, "error": 1}, {"product": "C=CCC[C@](O)(C=S)[C@@H](C)F", "barrier": 89, "reaction_energy": 22, "error": 2}, {"product": "C=C(CCC(=S)CO)C(C)F", "barrier": 90, "reaction_energy": 25, "error": 1}, {"product": "C=C(CC)SCC(=O)C(C)F", "barrier": 91, "reaction_energy": 15, "error": 1}, {"product": "C=C1CCC(=O)CS1.CCF", "barrier": 101, "reaction_energy": 17, "error": 1}, {"product": "C[C@@H](F)[C@@]12CC[C@H](CO1)SC2", "barrier": 118, "reaction_energy": 110, "error": 1}]}